Reactions found by calculation (gas phase, no zero-point energy; relative to the pair in contact; from a machine-learned potential, ±0.8 kcal/mol)

C=[NH2+:3].C[C:1](c1ccccc1)=[CH2:2] → C=[NH+:3][C:1](C)(c1ccccc1)[CH3:2] (addition): broken N3-H4; formed C1-N3, C2-H4; activation energy 17.4 kcal/mol   reaction energy -15.9 kcal/mol

C=C(C)c1c[cH:2]cc[cH:1]1.[CH2:3]=[NH2+:4] → C=C(C)C1=C[C@@H:2]2C=C[C@H:1]1[CH2:3][NH2+:4]2 ([4+2] cycloaddition): formed C1-C3, C2-N4; activation energy 18.0 kcal/mol   reaction energy 5.4 kcal/mol

C=C(C)c1c[cH:2]cc[cH:1]1.[CH2:3]=[NH2+:4] → C=C(C)C1=C[C@H:2]2C=C[C@@H:1]1[NH2+:4][CH2:3]2 ([4+2] cycloaddition): formed C1-N4, C2-C3; activation energy 23.1 kcal/mol   reaction energy 5.8 kcal/mol